Isomers, calculated energies in kcal/mol (gas phase, no zero-point energy; best shapes found; ±0.7 kcal/mol)

CCC(C)(C(C)=S)C(C)C  0.0
CC[C@@](C)(C(C)C)[C@H]1CS1  2.8
C=C(S)C(C)(CC)C(C)C  3.0
CC[C@@]1(C(C)C)C[C@@]1(C)S  10.2

---

C=C(/C=C(\C)F)CCC=O  0.0
CCCC(=C=C(C)F)C=O  11.0
CC(F)=C=C1CCCOC1  14.5
C/C(F)=C1/[C@H]2CCCO[C@@H]12  19.4
C=CCC(=C=C(C)F)CO  26.8